Computed reactions, easiest found (gas phase, electronic energies; reactants and products apart; closed-shell steps only)

reaction, barrier, reaction energy (kcal/mol)
C=COC(=S)Cl.C[C@@]1(P)N[C@@H]1N>>C[C@@]1(P)N[C@@H]1NCCOC(=S)Cl  50.8 ± 0.8  -19.4 ± 0.8
C=COC(=S)Cl.C[C@@]1(P)N[C@@H]1N>>C[C@@]1(PCCOC(=S)Cl)N[C@@H]1N  68.3 ± 0.8  -28.5 ± 0.8
CC1=N[SiH](S)BN1>>CC1=[NH+]B[SiH]([S-])N1  29.0 ± 0.5  2.3 ± 0.5
CC1=N[SiH](S)BN1>>BN/C(C)=N\[SiH]=S  43.2 ± 0.5  6.9 ± 0.5
CC1=N[SiH](S)BN1>>C=C1NB[SiH](S)N1  65.4 ± 0.5  -1.6 ± 0.5
COCNC(=O)NO>>COCN/C(O)=N\O  46.2 ± 0.6  10.8 ± 0.6
COCNC(=O)NO>>COC/N=C(\[O-])[NH2+]O  50.9 ± 0.6  26.3 ± 0.6
COCNC(=O)NO>>COC/N=C(/O)NO  52.4 ± 0.6  21.6 ± 0.6
COCNC(=O)NO>>COC[NH2+]/C([O-])=N/O  54.2 ± 0.6  30.5 ± 0.6
COCNC(=O)NO>>C=NC(=O)NO.CO  54.2 ± 0.6  25.2 ± 0.6
COCNC(=O)NO>>C=O.CNC(=O)NO  81.6 ± 0.6  15.6 ± 0.6
C=CC(Cl)C/C(F)=C/C>>C=C(F)C(C)C/C=C/Cl  45.1 ± 0.6  2.0 ± 0.6
C=CC(Cl)C/C(F)=C/C>>C[C@@H]1CC=CC[C@]1(F)Cl  53.9 ± 2.1  -24.4 ± 0.6
C=CC(Cl)C/C(F)=C/C>>C=C/C=C/C(F)=C/C.Cl  54.5 ± 0.7  10.5 ± 0.6
C=CC(Cl)C/C(F)=C/C>>C[C@@H]1[C@@H]2C[C@@]1(F)C[C@H]2Cl  56.1 ± 2.1  -7.8 ± 0.6
C=CC(Cl)C/C(F)=C/C>>C[C@@H]1CC[C@H](Cl)C=C1F  71.1 ± 0.6  -22.5 ± 0.6
C=CC(Cl)C/C(F)=C/C>>C=CC(Cl)C=C=CC.F  72.0 ± 0.6  27.7 ± 0.6
C=CC(Cl)C/C(F)=C/C>>C=C(F)CC.C=C=CCl  75.3 ± 0.6  39.5 ± 0.6
C#CC(=N)SBr.F[C@@H]1C[C@H]1CCl>>NC(=C=C[C@@]1(CCl)C[C@H]1F)SBr  53.8 ± 0.8  -24.2 ± 0.8
C#CC(=N)SBr.F[C@@H]1C[C@H]1CCl>>NC(=C=C[C@@]1(F)C[C@H]1CCl)SBr  56.8 ± 0.9  -25.1 ± 0.8
C#CC(=N)SBr.F[C@@H]1C[C@H]1CCl>>NC(=C=C[C@@H](Cl)[C@@H]1C[C@H]1F)SBr  59.4 ± 0.8  -22.5 ± 0.8
C#CC(=N)SBr.F[C@@H]1C[C@H]1CCl>>NC(=C=C[C@H](Cl)[C@@H]1C[C@H]1F)SBr  62.1 ± 2.3  -22.8 ± 0.8
C#CC(=N)SBr.F[C@@H]1C[C@H]1CCl>>N=C=C(C[C@@]1(CCl)C[C@H]1F)SBr  65.0 ± 0.9  -34.3 ± 0.8
S[C@@H]1[C@H]2SCCN12>>S=CC1NCCS1  30.8 ± 0.5  -15.0 ± 0.5